Calculated reaction energies (gas phase, electronic energies; products apart; closed-shell steps only; ±0.7 kcal/mol)

reaction, reaction energy (kcal/mol)
CO/C(CC(C)C)=N\CO -> C=O.COC(=N)CC(C)C | 9.9
CO/C(CC(C)C)=N\CO -> C=C(NCO)OC.C=CC | 28.4
CO/C(CC(C)C)=N\CO -> C=NC(O)(CC(C)C)OC | 2.8
CO/C(CC(C)C)=N\CO -> C.CC(C)CC(=O)/N=C/O | -16.1
CO/C(CC(C)C)=N\CO -> CO/C(=C/C(C)C)NCO | 5.4
C=C1C(=C=S)SNC[SiH]1C -> C[SiH]1CNSC2=C1CC2=S | -1.4
C=C1C(=C=S)SNC[SiH]1C -> C=C1[C@]2(C=S)SNC[Si@]12C | 16.6
C=C1C(=C=S)SNC[SiH]1C -> C=C(C(=S)C=S)[SiH](C)C=N | 4.4
C=C1C(=C=S)SNC[SiH]1C -> C[Si@H]1[C@H]2NSC(=C=S)[C@]21C | 17.2
N=C1CC=COC1O -> N=C(C=O)CCC=O | -0.1
N=C1CC=COC1O -> N[C]C/C=C\OC=O | 36.7
N=C1CC=COC1O -> N=C(C=O)C/C=C\O | 5.4
N=C1CC=COC1O -> N=C(/C=C\C=O)CO | 10.1
C[C@H]1NN(C)[C@@H]1F -> C/N=C\F.CC=N | -13.9